Computed reactions and their energies (gas phase, electronic energies; reactants and products apart; machine-learned potential, ±0.5 kcal/mol)

Reactions of BrCC1C=CS1.C=C=CBC=O

| product | reaction energy (kcal/mol) | kind |
|---|---|---|
| C=C=C[C@@H]1S[C@@H](CBr)[C@@H]1BC=O | -20.9 |  |
| C=C=C[BH-](C=O)/[S+]=C/C=C/CBr | -24.8 |  |
| C/C(=C\BC=O)C1C=C(CBr)S1 | -37.2 | addition |


Reactions of C=C(CBr)CCO

| product | reaction energy (kcal/mol) | kind |
|---|---|---|
| C=C(C)CBr.C=O | +18.5 | loss of formaldehyde |
| Br.C=C1CCOC1 | +13.8 | loss of hydrogen bromide |
| OCCC1(Br)CC1 | +8.7 |  |
| CC1(CBr)CCO1 | +4.7 |  |
| C=CC(=C)CBr.O | +9.9 | loss of water |
| BrCC1CCOC1 | -6.6 |  |